Loss of isocyanic acid, calculated (gas phase, no zero-point energy; products apart; closed-shell steps only)

(barrier, reaction energy; kJ/mol)
NC(=O)C=C=O>>C=C=O.N=C=O  260 ± 2  76 ± 2
CBC=C=C(N)NC(N)=O>>CBC=C=C(N)N.N=C=O  218 ± 3  85 ± 3
NC(=O)ONC=O>>N=C=O.O=CNO  215 ± 2  80 ± 2
O=CN=C=C1NO1>>N=C=O.[C-]#[N+]C=O  46 ± 9  -340 ± 2
NC(=O)ONC=O>>N=C=O.NC(=O)O  313 ± 9  -166 ± 2
C=CC(N)(N=C=O)C1CC1>>C=CC(=N)C1CC1.N=C=O  131 ± 3  44 ± 3
C=C(N)C(/C=C/N)C(N)=O>>C=C(N)/C=C/CN.N=C=O  273 ± 3  82 ± 3
CCC(CO)CC(N)=O>>CCC(C)CO.N=C=O  367 ± 3  75 ± 3